Computed reactions, easiest found (gas phase, electronic energies; relative to separate molecules; machine-learned potential, ±3 kJ/mol)

reaction, barrier, reaction energy (kJ/mol)
C=C1O[SiH2]1.N=C=CC(N)=S >> C=C1O[SiH]1S/C(N)=C\C=N  35  -172
C=C1O[SiH2]1.N=C=CC(N)=S >> C=C1O[SiH2]N/C1=C/C(N)=S  45  -357
C=C1O[SiH2]1.N=C=CC(N)=S >> N=C1C=C(N)S[SiH2]C(=O)C1  69  -239
C=C1O[SiH2]1.N=C=CC(N)=S >> C=C1O[SiH]1N/C=C\C(N)=S  91  -256
C=C1O[SiH2]1.N=C=CC(N)=S >> N=C(/C=C(/N)S)/C=C1/O[SiH2]1  102  -73